[R]C1CO1 with silane: calculated barriers against R (gas phase, no zero-point energy; relative to separate molecules; closed-shell steps only; lowest routes found; machine-learned potential)

R = dimethylamino: CN(C)C1CO1.[SiH4] → CC(O[SiH3])N(C)C

| R | barrier (kcal/mol) | reaction energy (kcal/mol) |
|---|---|---|
| trimethylsilyl | 52.1 ± 0.6 | -64.2 ± 0.6 |
| methylsulfonyl | 54.9 ± 0.6 | -67.7 ± 0.6 |
| hydroxymethyl | 55.0 ± 0.5 | -66.6 ± 0.4 |
| chloromethyl | 55.2 ± 0.5 | -66.8 ± 0.4 |
| fluoromethyl | 55.2 ± 0.4 | -67.9 ± 0.4 |
| cyclobutyl | 55.5 ± 0.6 | -65.8 ± 0.6 |
| 2-hydroxyethyl | 55.5 ± 0.5 | -65.3 ± 0.5 |
| methoxy | 55.5 ± 0.4 | -69.6 ± 0.4 |
| 2-thienyl | 55.6 ± 0.6 | -66.9 ± 0.6 |
| isopropenyl | 55.7 ± 0.5 | -65.3 ± 0.5 |
| allyl | 55.7 ± 0.5 | -66.1 ± 0.5 |
| H | 55.8 ± 0.3 | -67.0 ± 0.3 |
| difluoromethyl | 56.0 ± 0.5 | -68.2 ± 0.5 |
| 4-chlorophenyl | 56.6 ± 0.8 | -65.2 ± 0.8 |
| 2-furyl | 56.6 ± 0.6 | -66.5 ± 0.6 |
| mercapto | 56.7 ± 0.5 | -68.9 ± 0.3 |
| dimethylamino | 56.8 ± 0.5 | -67.9 ± 0.5 |
| aminomethyl | 56.8 ± 0.4 | -65.7 ± 0.4 |
| methyl | 56.8 ± 0.4 | -65.9 ± 0.3 |
| propynyl | 57.7 ± 0.5 | -66.4 ± 0.5 |
| carboxy | 58.1 ± 0.6 | -66.3 ± 0.5 |
| formyl | 58.3 ± 0.5 | -65.4 ± 0.4 |